Substituent effects on [R]CS(=O)(=O)Cl with hydrogen fluoride (addition), computed (electronic energies, gas phase; relative to separate molecules; lowest routes found; machine-learned potential, ±0.6 kcal/mol)

R = chloromethyl: F.O=S(=O)(Cl)CCCl → O=S(O)(F)(Cl)CCCl

R,barrier / kcal/mol,reaction energy / kcal/mol
hydroxy,29.7,27.9
fluoromethyl,34.3,29.1
acetoxy,35.3,29.6
carboxy,36.4,30.0
2-thienyl,36.6,30.3
difluoromethyl,37.0,30.8
isopropenyl,39.0,29.0
chloromethyl,43.0,37.6